Calculated reactions, lowest barriers found (gas phase, no zero-point energy; relative to the pair in contact; products in contact; closed-shell steps only; from a machine-learned potential, ±0.8 kcal/mol)

CS.[N-]=C=NC[N+](=O)[O-]

| product | barrier (kcal/mol) | reaction energy (kcal/mol) | kind |
|---|---|---|---|
| C[SH]=O.[N-]=C=NCN=O | 72.7 | 20.0 | substitution at oxygen |

C#CCCC=C=O.C=[N+]([O-])[O-]

| product | barrier (kcal/mol) | reaction energy (kcal/mol) | kind |
|---|---|---|---|
| C#CCCC(=O)C=O.C=N[O-] | 67.8 | -32.0 |  |
| C#CCCO[N+](=C)[O-].C#C[O-] | 84.2 | 32.6 | substitution at carbon |